Calculated reactions, lowest barriers found (gas phase, electronic energies; reactants and products apart; machine-learned potential)

O=C1CNC2(CP2O)C1=O

| product | barrier (kcal/mol) | reaction energy (kcal/mol) |
|---|---|---|
| O=C1CN=C(CPO)C1=O | 41.8 ± 2.1 | 0.8 ± 0.7 |
| O=C1CNC2=CP(O)C12O | 46.9 ± 0.8 | 10.3 ± 0.7 |
| C=NC1(C(=O)C=O)CP1O | 78.2 ± 2.2 | 19.4 ± 0.7 |
| O=C1[C@@]2(O)CN2[C@@]12CP2O | 84.2 ± 0.7 | 34.3 ± 0.7 |
| CC12C(=O)C(=O)CN1P2O | 84.7 ± 2.1 | -2.5 ± 0.7 |

---

CC1C(=N)N1O.NCC1=C(Cl)N1

| product | barrier (kcal/mol) | reaction energy (kcal/mol) |
|---|---|---|
| C[C@@H]1N(O)[C@@]1(N)[C@@]1(CN)N=C1Cl | 5.7 ± 0.9 | -66.3 ± 0.9 |
| C[C@@H]1N(O)[C@]1(N)[C@@]1(CN)N=C1Cl | 10.1 ± 0.9 | -69.1 ± 0.9 |
| C[C@@H]1N(O)[C@@]1(N)[C@]1(Cl)N=C1CN | 10.4 ± 0.9 | -72.0 ± 0.9 |
| C[C@@H]1[C@@H](N[C@]2(Cl)N=C2CN)N1O | 19.1 ± 0.9 | -66.4 ± 0.9 |

---

OCCC(S)Br

| product | barrier (kcal/mol) | reaction energy (kcal/mol) |
|---|---|---|
| Br.OCCC=S | 38.1 ± 0.4 | 17.2 ± 0.5 |
| Br.OC/C=C/S | 43.9 ± 0.4 | 19.6 ± 0.4 |
| Br.OC/C=C\S | 45.9 ± 0.4 | 19.8 ± 0.4 |
| C=CS.OCBr | 60.8 ± 0.6 | 23.2 ± 0.4 |
| OCC(Br)CS | 67.5 ± 0.4 | -2.4 ± 0.4 |
| C=CC(S)Br.O | 69.4 ± 0.4 | 14.0 ± 0.4 |
| CCO.S=CBr | 87.2 ± 0.4 | 23.3 ± 0.4 |
| OCC(Br)C=S.[H][H] | 92.9 ± 0.4 | 33.2 ± 0.4 |
| C=O.CC(S)Br | 95.0 ± 0.4 | 19.0 ± 0.4 |

---

CC(C)[C@@]1(C)CC[C@]1(C)C=O

| product | barrier (kcal/mol) | reaction energy (kcal/mol) |
|---|---|---|
| C=C(CC/C(C)=C\O)C(C)C | 39.0 ± 0.5 | 4.6 ± 0.4 |

---

ClC12CCNC1=NC=N2

| product | barrier (kcal/mol) | reaction energy (kcal/mol) |
|---|---|---|
| ClC1=NC=NC12CCN2 | 48.1 ± 0.7 | 21.4 ± 0.6 |
| ClC12CCN=C1NC=N2 | 66.2 ± 0.6 | -1.5 ± 0.6 |
| ClC12N=CNC1=CCN2 | 71.0 ± 0.7 | 7.7 ± 0.6 |
| ClC12CCN=C1N=CN2 | 90.3 ± 0.6 | -1.6 ± 0.7 |
| C1=NC2=CCNC2=N1.Cl | 93.6 ± 0.6 | 9.3 ± 0.7 |

---

CC(C)/C=C(\O)S

| product | barrier (kcal/mol) | reaction energy (kcal/mol) |
|---|---|---|
| CC(C)C=C=S.O | 42.7 ± 0.5 | 14.2 ± 0.5 |
| CC(C)CC(O)=S | 45.2 ± 0.5 | -17.1 ± 0.5 |
| CC(C)C=C=O.S | 50.0 ± 0.5 | 12.4 ± 0.5 |
| CC(C)=CC(=O)S.[H][H] | 54.4 ± 0.5 | 13.4 ± 0.5 |
| C.C/C=C/C(=O)S | 59.0 ± 0.5 | -0.2 ± 0.5 |